Calculated relative energies of isomers, kJ/mol (gas phase, no zero-point energy; best shapes found; ±1.2 kJ/mol)

C=C(C)COC=O  0
CC1=COCOC1  50
CO/C=C(/C)C=O  65
C[C@@]12CO[C@@H]1OC2  149

CSC(N)C(=O)O  0
CSC(=O)C(N)O  28
CSC(N)=C(O)O  85